Isomers by computed energy, kcal/mol (electronic energies, gas phase; best shapes found; from a machine-learned potential, ±0.5 kcal/mol)

F[C@]1(Br)CN[C@H](NP)C1  0
NCC(F)(Br)C/C=N/P  9
F[C@]1(Br)C[NH2+][C@H]([N-]P)C1  43

ClC1(Cl)CCN=N1  0
C=N/N=C(/Cl)CCl  11
ClC1(Cl)CC=[NH+][N-]1  17
ClC1=NN(Cl)CC1  19